Calculated reactions (gas phase, electronic energies; relative to separate molecules; products apart, ions in contact; closed-shell steps only; machine-learned potential)

N/[C:3](Br)=[CH:4]\Cl.O/[C:2](Cl)=C(/Br)[NH2:1]>>N[C@:3](Br)([C@:2](O)(Cl)C(Br)=[NH:1])[CH2:4]Cl
broken N1-H5; formed C2-C3, H5-C4
barrier 1.17 ± 0.04 eV; energy change -1.35 ± 0.03 eV

N/[C:1](Br)=C(/Cl)[OH:2].N/[C:3](Br)=[CH:4]\Cl>>N[C@:1](Br)(C(Cl)=[O:2])[C@H:4](Cl)[C@@H:3](N)Br
broken O2-H5; formed C1-C4, H5-C3
barrier 1.30 ± 0.03 eV; energy change -1.68 ± 0.03 eV

Cl/[CH:4]=C(/Br)[NH2:3].N/[C:1](Br)=[C:2](\O)Cl>>N[C@:1](Br)([C@@H:2](O)Cl)[C@H:4](Cl)C(Br)=[NH:3]
broken N3-H5; formed C1-C4, C2-H5
barrier 1.58 ± 0.03 eV; energy change -1.14 ± 0.03 eV

Cc1cc[c:2](C[NH3+:1])cc1>>C[C+]1C=C[CH:2](C[NH2:1])C=C1
broken N1-H3; formed C2-H3
barrier 2.10 ± 0.03 eV; energy change 1.51 ± 0.03 eV

C[c:2]1ccc([CH2:1][NH3+])cc1>>C[CH:2]1C=CC(=[CH:1][NH3+])C=C1
broken C1-H3; formed C2-H3
barrier 4.31 ± 0.03 eV; energy change 1.36 ± 0.03 eV

Cc1cc[c:3]([CH2:1][NH3+:2])cc1>>Cc1cc[cH:3]cc1.[CH2:1]=[NH2+:2]
broken C1-C3, N2-H4; formed C3-H4
barrier 4.74 ± 0.09 eV; energy change 0.85 ± 0.03 eV

C[C@]12C=C[C@H](C1)C[CH2:1][C@H:2]2[Cl:3]>>C[C@]12C=C[C@H](C1)C[CH:1]=[CH:2]2.[ClH:3]
broken C1-H4, C2-Cl3; formed Cl3-H4
barrier 2.43 ± 0.03 eV; energy change 0.91 ± 0.03 eV

C[C@:1]12C=[CH:2][C@H](C1)C[CH2:3][C@H:4]2Cl>>C[C:1]1=C[CH2:2]C(C/[CH:3]=[CH:4]/Cl)C1
broken C1-C4, C3-H5; formed C2-H5
barrier 2.85 ± 0.03 eV; energy change 0.77 ± 0.03 eV

C[C@@]12C[C@@H:2](C=[CH:1]1)[CH2:3][CH2:4][C@H]2Cl>>CC1(C(Cl)[CH:4]=[CH2:3])C[CH:2]=C[CH2:1]1
broken C2-C3, C4-H5; formed C1-H5
barrier 2.89 ± 0.03 eV; energy change 0.81 ± 0.03 eV

C[CH2:3]C#[C:4]CN.Cl[CH:1]=[C:2]1N2OOON21>>C[CH:3]=C=[C:4](CN)[CH:1](Cl)[CH:2]1N2OOON21
broken C3-H5; formed C1-C4, C2-H5
barrier 1.17 ± 0.04 eV; energy change -1.90 ± 0.04 eV

CC[C:3]#C[CH2:4]N.Cl[CH:1]=[C:2]1N2OOON21>>CC[C:3](=C=[CH:4]N)[C:2]1([CH2:1]Cl)N2OOON21
broken C4-H5; formed C1-H5, C2-C3
barrier 1.70 ± 0.04 eV; energy change -1.69 ± 0.04 eV

CC(C)(C[CH2:1]C)[C:2](F)=[C:3]=S>>CC1(C)C[C@H:1](C)[C@:2]1(F)[CH:3]=S
broken C1-H4; formed C1-C2, C3-H4
barrier 1.74 ± 0.09 eV; energy change -0.39 ± 0.03 eV

CCCC(C)([CH3:1])[C:2](F)=[C:3]=S>>CCC[C@@]1(C)[CH2:1][C@@:2]1(F)[CH:3]=S
broken C1-H4; formed C1-C2, C3-H4
barrier 2.16 ± 0.09 eV; energy change -0.11 ± 0.03 eV

CC(C)(CC[CH3:1])[C:2](=C=S)[F:3]>>CC1(C)CC[CH2:1][C:2]1=C=S.[FH:3]
broken C1-H4, C2-F3; formed C1-C2, F3-H4
barrier 3.82 ± 0.09 eV; energy change -0.58 ± 0.03 eV

C[C@:1]12C[C@@:5]1(C)[C@@H:3]([SH:4])[CH2:2]2>>C[C:1](C[CH:5](C)[CH:3]=[S:4])=[CH2:2]
broken C1-C5, C2-C3, S4-H6; formed C5-H6
barrier 2.34 ± 0.09 eV; energy change -0.38 ± 0.02 eV

C[C@@]12C[C@]1(C)[CH2:1][C@@H:2]2[SH:3]>>CC1([CH3:1])CC1(C)[CH:2]=[S:3]
broken C1-C2, S3-H4; formed C1-H4
barrier 2.89 ± 0.02 eV; energy change -0.25 ± 0.02 eV

C[C@@]12C[C@H](S)[C@:1]1([CH3:2])[CH2:3]2>>CC1([CH3:3])CC(S)[C:1]1=[CH2:2]
broken C1-C3, C2-H4; formed C3-H4
barrier 3.55 ± 0.09 eV; energy change -0.24 ± 0.02 eV